Calculated reaction energies (gas phase, electronic energies; relative to the pair in contact; products in contact; ±0.5 kcal/mol)

**Clc1ccc(CBr)cc1.[F-]**
→ FCc1ccc(Cl)cc1.[Br-]: reaction energy -34.4 kcal/mol  (substitution at carbon)
→ C=C1C=CC(Cl)=CC1F.[Br-]: reaction energy -0.3 kcal/mol
→ C=C1C=CC(F)(Cl)C=C1.[Br-]: reaction energy -6.4 kcal/mol

---

**CSCBr.[F-]**
→ CSCF.[Br-]: reaction energy -26.9 kcal/mol  (substitution at carbon)
→ C=S.CF.[Br-]: reaction energy -4.5 kcal/mol  (loss of bromide)

---

**CC(C)CBr.[F-]**
→ C=C(C)C.F.[Br-]: reaction energy -25.5 kcal/mol  (loss of bromide)
→ CC(C)CF.[Br-]: reaction energy -29.3 kcal/mol  (substitution at carbon)
→ CC(F)CBr.[CH3-]: reaction energy 60.0 kcal/mol  (substitution at carbon)

---

**FC(F)(F)CBr.[F-]**
→ FCC(F)(F)F.[Br-]: reaction energy -22.7 kcal/mol  (substitution at carbon)
→ F.FC(F)=CBr.[F-]: reaction energy 1.2 kcal/mol  (loss of hydrogen fluoride)
→ F.F.FC(F)=[C-]Br: reaction energy 17.3 kcal/mol  (loss of hydrogen fluoride)
→ FCBr.F[C-](F)F: reaction energy 41.4 kcal/mol  (substitution at carbon)

---

**BrCBr.[F-]**
→ FCBr.[Br-]: reaction energy -35.4 kcal/mol  (substitution at carbon)

---

**Cc1ccc(CBr)cc1.[F-]**
→ Cc1ccc(CF)cc1.[Br-]: reaction energy -27.7 kcal/mol  (substitution at carbon)
→ C=c1ccc(=C)cc1.F.[Br-]: reaction energy -0.7 kcal/mol  (loss of bromide)
→ C=C1C=CC(C)(F)C=C1.[Br-]: reaction energy -0.8 kcal/mol
→ C=C1C=CC(C)=CC1F.[Br-]: reaction energy 4.7 kcal/mol